Calculated start, saddle point and product (gas phase, electronic energies; ±0.6 kcal/mol)

C/N=C1/CCN(C)SC1 → C/N=C(\C=S)CCNC

21
reactant, positions in Å
C 1.55 0.42 2.85
N 0.59 -0.47 2.21
C -0.06 -0.04 1.20
C -1.03 -0.96 0.52
C -0.70 -1.17 -0.96
N -0.67 0.11 -1.66
C -0.56 -0.07 -3.11
S 0.66 1.08 -1.13
C 0.07 1.32 0.56
H 1.99 -0.10 3.70
H 1.09 1.34 3.22
H 2.36 0.70 2.17
H -1.02 -1.92 1.04
H -2.03 -0.53 0.58
H -1.48 -1.77 -1.42
H 0.25 -1.70 -1.06
H -1.42 -0.65 -3.44
H -0.57 0.90 -3.60
H 0.36 -0.61 -3.39
H -0.90 1.82 0.51
H 0.79 1.96 1.05

21
transition state, 54.5 kcal/mol above the reactant
C 1.11 0.75 3.18
N 0.44 -0.30 2.44
C 0.23 -0.12 1.19
C -0.58 -1.22 0.50
C -0.57 -1.26 -1.04
N -0.40 0.09 -1.62
C -0.79 0.19 -3.03
S 1.24 0.67 -1.18
C 0.46 1.07 0.37
H 1.58 0.32 4.06
H 0.38 1.49 3.53
H 1.87 1.27 2.59
H -0.27 -2.19 0.89
H -1.61 -1.06 0.82
H -1.52 -1.66 -1.40
H 0.23 -1.89 -1.42
H -1.84 -0.08 -3.13
H -0.64 1.22 -3.36
H -0.19 -0.48 -3.64
H -0.69 0.86 -0.72
H 0.84 1.98 0.83

21
product, 12.1 kcal/mol relative to the reactant
C 1.62 0.77 2.91
N 0.58 -0.11 2.40
C 0.25 -0.06 1.17
C -0.85 -1.00 0.69
C -0.87 -1.17 -0.81
N -1.18 0.11 -1.43
C -0.90 0.14 -2.86
S 2.21 0.46 -0.67
C 0.88 0.86 0.17
H 2.49 0.17 3.16
H 1.26 1.21 3.84
H 1.93 1.56 2.23
H -0.72 -1.95 1.20
H -1.80 -0.58 1.02
H -1.58 -1.96 -1.10
H 0.11 -1.47 -1.17
H -1.34 -0.70 -3.41
H -1.27 1.07 -3.29
H 0.18 0.11 -3.00
H -2.15 0.35 -1.26
H 0.43 1.84 0.06

Changing bonds at start, saddle and product (Å; atoms numbered as listed): N6–S8 1.73, 1.80, 3.49; C9–H20 1.09, 1.59, 3.39; N6–H20 2.77, 1.22, 1.01